Calculated reaction path (gas phase, no zero-point energy; ±3 kJ/mol)

CC(=S)C(=C=C(C)C)CN → CC(C)=C=C1[C@H](C)S[C@@H]1N

Reactant (Å):
C 1.694 -1.940 -0.894
C 0.220 -2.169 -0.707
S -0.459 -3.621 -1.025
C -0.579 -1.036 -0.226
C 0.010 0.123 0.012
C 0.577 1.278 0.241
C 1.169 1.619 1.582
C 0.664 2.333 -0.828
C -2.060 -1.218 0.000
N -2.707 0.047 0.324
H 1.862 -1.097 -1.564
H 2.163 -2.830 -1.297
H 2.155 -1.684 0.061
H 2.231 1.844 1.478
H 1.053 0.804 2.292
H 0.686 2.509 1.987
H 0.152 3.238 -0.495
H 0.210 1.999 -1.756
H 1.706 2.597 -1.015
H -2.190 -2.001 0.756
H -2.498 -1.607 -0.919
H -3.694 -0.106 0.474
H -2.332 0.427 1.184

Transition state (Å), 246 kJ/mol above it:
C 1.192 -2.454 0.675
C 0.099 -2.085 -0.316
S 0.077 -2.731 -1.900
C -0.464 -0.702 -0.125
C -0.010 0.507 -0.312
C 0.438 1.699 -0.623
C 1.215 2.558 0.335
C 0.183 2.271 -1.992
C -1.716 -1.194 0.455
N -2.168 -0.751 1.645
H 2.104 -1.926 0.401
H 1.377 -3.523 0.630
H 0.918 -2.168 1.693
H 2.189 2.801 -0.090
H 1.366 2.064 1.291
H 0.691 3.500 0.503
H -0.392 3.195 -1.914
H -0.355 1.568 -2.620
H 1.131 2.516 -2.473
H -0.922 -2.542 0.303
H -2.441 -1.623 -0.231
H -2.963 -1.187 2.075
H -1.519 -0.283 2.253

Product (Å), at 5 kJ/mol:
C 1.146 -2.248 -1.090
C -0.173 -2.184 -0.356
S -1.688 -2.439 -1.374
C -0.663 -0.806 0.039
C 0.016 0.235 0.438
C 0.705 1.283 0.822
C 0.875 1.626 2.276
C 1.348 2.215 -0.168
C -2.108 -0.877 -0.405
N -2.602 0.281 -1.065
H 1.135 -1.575 -1.945
H 1.345 -3.260 -1.443
H 1.958 -1.952 -0.423
H 1.935 1.666 2.533
H 0.387 0.896 2.916
H 0.453 2.611 2.481
H 0.941 3.221 -0.053
H 1.184 1.887 -1.191
H 2.422 2.277 0.015
H -0.183 -2.879 0.484
H -2.791 -1.150 0.397
H -3.567 0.179 -1.343
H -2.044 0.499 -1.880

Changing bonds at start, saddle and product (Å; atoms numbered as listed): C9–H20 1.10, 1.57, 2.92; C2–H20 2.82, 1.28, 1.09; S3–C9 3.06, 3.34, 1.89